Computed reactant, transition state and product (electronic energies, gas phase; ±2 kJ/mol)

CN/C=C(/C)NO → C/N=C/C(C)=N.O (loss of water)

Reactant (Å):
C 1.316 2.324 0.179
N 1.156 0.894 0.375
C -0.166 0.443 0.379
C -0.646 -0.758 0.021
C -2.082 -1.128 0.213
N 0.119 -1.870 -0.432
O 1.277 -1.472 -1.185
H 0.975 2.670 -0.802
H 0.753 2.857 0.944
H 2.365 2.588 0.297
H 1.719 0.353 -0.260
H -0.877 1.150 0.785
H -2.179 -1.991 0.876
H -2.633 -0.300 0.653
H -2.558 -1.387 -0.736
H -0.442 -2.387 -1.100
H 1.969 -2.001 -0.782

Transition state (Å), 66 kJ/mol above it:
C 1.436 2.212 0.137
N 0.917 0.868 0.086
C -0.263 0.514 0.552
C -0.665 -0.818 0.367
C -2.122 -1.174 0.279
N 0.328 -1.643 0.058
O 1.062 -1.086 -1.735
H 1.515 2.622 -0.869
H 0.776 2.842 0.728
H 2.426 2.218 0.591
H 1.307 0.161 -0.588
H -0.913 1.275 0.970
H -2.316 -2.149 0.723
H -2.734 -0.439 0.800
H -2.447 -1.202 -0.762
H -0.044 -2.527 -0.284
H 1.803 -1.692 -1.628

Product (Å), at -152 kJ/mol:
C 1.027 2.348 -0.187
N 0.720 0.934 -0.276
C -0.276 0.513 0.383
C -0.695 -0.917 0.381
C -2.166 -1.139 0.596
N 0.185 -1.827 0.227
O 2.480 -0.959 -1.766
H 1.045 2.769 -1.190
H 0.313 2.901 0.430
H 2.027 2.457 0.230
H 1.919 -0.281 -1.365
H -0.902 1.193 0.974
H -2.413 -2.197 0.554
H -2.469 -0.744 1.566
H -2.743 -0.609 -0.162
H -0.258 -2.744 0.245
H 2.273 -1.716 -1.214

Changing bonds at start, saddle and product (Å; atoms numbered as listed): N2–H11 1.01, 1.05, 2.02; N6–O7 1.44, 2.02, 3.16; O7–H11 2.09, 1.71, 0.97